Calculated reactions, lowest barriers found (electronic energies, gas phase; products apart; closed-shell steps only; machine-learned potential)

NC1=CC2=C(N)CCN12

| product | barrier (kcal/mol) | reaction energy (kcal/mol) | kind |
|---|---|---|---|
| NC1=C=CC(N)=NCC1 | 34.8 ± 0.6 | -10.3 ± 0.6 | ring opening |
| [NH-]C1=CC2=C(N)CC[NH+]12 | 61.5 ± 0.6 | 18.5 ± 0.6 | [1,3] hydrogen shift |
| NC1=CC[NH+]2C(N)=C[C-]12 | 74.0 ± 0.6 | 32.8 ± 0.6 | hydrogen shift |

CC[C@](C)([SiH3])[C@@H](C)OC

| product | barrier (kcal/mol) | reaction energy (kcal/mol) | kind |
|---|---|---|---|
| C=CC(C)([SiH3])CC.CO | 67.9 ± 0.6 | 17.6 ± 0.6 | loss of methanol |
| C=C(CC)C(C)OC.[SiH4] | 82.8 ± 0.6 | 26.1 ± 0.6 |  |

O=C1CCNCN1O

| product | barrier (kcal/mol) | reaction energy (kcal/mol) | kind |
|---|---|---|---|
| C=NCC/C(O)=N/O | 45.5 ± 0.6 | 17.4 ± 0.6 |  |
| C=NCCC(=O)NO | 55.6 ± 0.6 | 13.6 ± 0.6 |  |
| [O-]C1=CC[NH2+]CN1O | 69.0 ± 0.6 | 52.2 ± 0.6 | hydrogen shift |
| O.O=C1CCNC=N1 | 75.2 ± 0.6 | -26.8 ± 0.6 | loss of water |
| O=CCCN/C=N/O | 82.3 ± 0.6 | 16.1 ± 0.6 |  |
| ON1CN2CCC12O | 92.4 ± 0.6 | 47.5 ± 0.6 |  |

CSSC(=C=C=NN)CS

| product | barrier (kcal/mol) | reaction energy (kcal/mol) | kind |
|---|---|---|---|
| C=S.NN=C=CC(=S)CS | 41.2 ± 0.7 | 16.7 ± 0.7 |  |
| CSSC(C#CN=[NH2+])C[S-] | 52.7 ± 2.1 | 36.3 ± 2.1 | [1,3] hydrogen shift |
| CSS/C(C#CNN)=C\S | 64.8 ± 0.7 | 4.5 ± 0.7 | [1,5] hydrogen shift |